Computed activation energies (gas phase, electronic energies; relative to separate molecules; closed-shell steps only; from a machine-learned potential)

Start: C[C@@H]1B[C@H]1P.O=C1OCC1=S
* C[C@@H]1B[C@H]1PSC1=C(O)OC1, activation energy 13 ± 1 kcal/mol
Start: N=C(N)CS.OCC(O)O
* N=C(N)CS.O.O=CCO, activation energy 28 ± 1 kcal/mol
* N.N=C(CS)OC(O)CO, activation energy 43 ± 1 kcal/mol
Start: CC[S+](C1=C(C)[N-]C=N1)N1C=CO1
* CC/S(#[N+]/C=C\[O-])=C1/N=CN=C1C, activation energy 15 ± 1 kcal/mol
* C=C1N=CN=C1C1CON1SCC, activation energy 58 ± 1 kcal/mol
Start: C=C(O)/C=C/NN
* NNC1C=C(O)C1, activation energy 39 ± 1 kcal/mol
* CC(=O)/C=C/NN, activation energy 55 ± 1 kcal/mol
* C=C(O)C/C=N/N, activation energy 61 ± 1 kcal/mol
* NNC1CC(=O)C1, activation energy 65 ± 1 kcal/mol
* NNCC1CC1=O, activation energy 66 ± 1 kcal/mol
* C=C(O)/C=[C-]/N[NH3+], activation energy 68 ± 1 kcal/mol
* C#C/C=C/NN.O, activation energy 87 ± 1 kcal/mol
Start: CC/C(C)=C(\C)C(=N)CSS
* CC/C(C)=C(\C)C(=[NH2+])CS[S-], activation energy 10 ± 1 kcal/mol
* CC[C@@H](C)[C@@]1(C)SSCC1=N, activation energy 54 ± 2 kcal/mol
* C=C(CC)[C@@]1(C)N[C@@H]1CSS, activation energy 76 ± 2 kcal/mol
* CC[C@@H](C)[C@@]1(C)N=C1CSS, activation energy 85 ± 2 kcal/mol
Start: CC1=C(C)C(CN)CC1=O
* C[C@@H]1C(=O)C[C@H]2CN[C@]21C, activation energy 66 ± 1 kcal/mol
* CC1=C(C)C(CN)C=C1O, activation energy 77 ± 1 kcal/mol
* C/C=C(\C)C(C=C=O)CN, activation energy 83 ± 1 kcal/mol
* CC(=C=O)/C(C)=C(\C)CN, activation energy 101 ± 1 kcal/mol
* C=N.CC1=C(C)C(=O)CC1, activation energy 103 ± 1 kcal/mol
Start: C/N=C(\Cl)OC.NNBCBr
* C/N=C(\Cl)N(N)BCBr.CO, activation energy 70 ± 1 kcal/mol
* C/N=C(\CBr)OC.NNBCl, activation energy 73 ± 1 kcal/mol
Start: C/C=C(/O)NC
* C/C=C(/[O-])[NH2+]C, activation energy 36 ± 1 kcal/mol
* CCC(=O)NC, activation energy 41 ± 1 kcal/mol
* CC/C(O)=N/C, activation energy 60 ± 1 kcal/mol
* C=C/C(O)=N/C.[H][H], activation energy 61 ± 1 kcal/mol
* CC=C=NC.O, activation energy 63 ± 1 kcal/mol
Start: C=C/C=N/C(N)(Cl)N=C
* C=C/C=N/C(=N)N=C.Cl, activation energy 13 ± 1 kcal/mol
* C/N=C(/N)Cl.C=CC#N, activation energy 38 ± 1 kcal/mol
* C=C/C=N/C(=N)NCCl, activation energy 59 ± 1 kcal/mol
* C=C/C=N/C(=N)Cl.C=N, activation energy 61 ± 1 kcal/mol
Start: C/C=C\SC/C=N/C(O)CO
* C=CN([C@H](C)C=S)[C@@H](O)CO, activation energy 39 ± 1 kcal/mol
* C=CN([C@@H](C)C=S)[C@@H](O)CO, activation energy 39 ± 1 kcal/mol
* C/C=C\SCC=N.O=CCO, activation energy 87 ± 1 kcal/mol
Start: CSC(C)CC(C)=O
* C/C=C/C(C)=O.CS, activation energy 61 ± 1 kcal/mol
* C=C(C)O.C=CSC, activation energy 64 ± 1 kcal/mol
* C=C(O)CC(C)SC, activation energy 69 ± 1 kcal/mol
* C=CCC(C)=O.CS, activation energy 71 ± 1 kcal/mol
* CSC(C)/C=C(/C)O, activation energy 73 ± 1 kcal/mol
* CSCCCC(C)=O, activation energy 95 ± 1 kcal/mol
Start: CN[C@@H](Cl)[C@@H](F)NC
* CNC(F)/C=[NH+]/C.[Cl-], activation energy 26 ± 1 kcal/mol
* C/N=C\C(F)NC.Cl, activation energy 31 ± 1 kcal/mol
* CN/C=C(\Cl)NC.F, activation energy 44 ± 1 kcal/mol
* C/N=C/C(Cl)NC.F, activation energy 47 ± 1 kcal/mol
* CN[C]C(Cl)NC.F, activation energy 82 ± 1 kcal/mol